[1,3] shift of a group, calculated (electronic energies, gas phase; closed-shell steps only; ±0.6 kcal/mol)

reaction energy in kcal/mol
C=CO[C@H](Cl)[C@@H]1CC1=S | C=COC(Cl)/C=C1/CS1 | -9.3
FC/N=C1\CCCO1 | O=C1CCCN1CF | -22.6
CC(C)(N)C=C=O | CC(C)=CC(N)=O | -23.3
CC(O)C(F)=C=S | C/C=C(\F)C(O)=S | -28.2
C[C@H]1SC2=C[C@H]1[C@@](F)(C=N)O2 | C[C@@H]1[C@H]2C(=S)O[C@](F)(C=N)[C@@H]12 | -66.1
C#CC(N)(F)NCN | NCNC(N)=C=CF | 1.7
CC1(Cl)SC1=C=S | C/C(Cl)=C1/SC1=S | -9.3
C#CC(C)(C)CSNC | CNSCC=C=C(C)C | -4.0
C=CNSC(=C=NOC)C=C | C=CNSC(C#N)(C=C)OC | -50.2
CN1CC(CN)C=C1Cl | C/N=C(\Cl)[C@H]1C[C@@H]1CN | 7.4